Calculated reaction energies (gas phase, no zero-point energy; reactants and products apart; closed-shell steps only; from a machine-learned potential)

C=C(S)/[CH:2]=[CH:3]/C.CN(N)[CH:1](C)C>>C=C(S)[CH:2]([C:1](C)(C)N(C)N)[CH2:3]C
broken C1–H4; formed C1–C2, H4–C3
ΔE -16.0 ± 0.8 kcal/mol

* * *

CS(=O)(=O)[CH2:3][N:2](C=O)[CH2:1]c1ccc(Cl)c[cH:4]1>>CS(=O)(=O)/[CH:3]=[N:2]/C=O.ClC1=C[CH2:4]C(=[CH2:1])C=C1
broken C1–N2, C3–H5; formed C4–H5
ΔE 65.3 ± 1.1 kcal/mol

* * *

CC1COC(=[S:1])[CH2:2]1>>CC1COC([SH:1])=[CH:2]1
broken C2–H3; formed S1–H3
ΔE 14.2 ± 0.5 kcal/mol

C[CH:1]1CC(=S)[O:3][CH2:2]1>>C[C:1](CC(=S)[OH:3])=[CH2:2]
broken C1–H4, C2–O3; formed O3–H4
ΔE 6.8 ± 0.5 kcal/mol

CC1C[C:3](=S)[O:2][CH2:1]1>>CC(C[CH:3]=S)[CH:1]=[O:2]
broken C1–H4, O2–C3; formed C3–H4
ΔE 15.6 ± 0.5 kcal/mol

CC1C[O:1][C:2](=S)[CH2:3]1>>CC(C[OH:1])[CH:3]=[C:2]=S
broken O1–C2, C3–H4; formed O1–H4
ΔE 26.8 ± 0.5 kcal/mol